Calculated start, saddle point and product (gas phase, no zero-point energy; from a machine-learned potential, ±0.6 kcal/mol)

CC(N)/C=C(/O)C(C)C → CC(N)CC(=O)C(C)C ([1,3] hydrogen shift)

Start (Å)
C 1.6 1.3 -1.5
C 1.6 -0.2 -1.2
N 0.6 -0.9 -2.0
C 1.4 -0.5 0.3
C 0.3 -0.4 1.0
O 0.2 -0.7 2.3
C -1.1 0.0 0.5
C -2.1 -1.0 0.7
C -1.5 1.3 1.2
H 2.3 1.8 -0.9
H 1.8 1.5 -2.5
H 0.6 1.7 -1.2
H 2.6 -0.6 -1.4
H 0.6 -1.9 -1.8
H 0.9 -0.8 -3.0
H 2.3 -0.9 0.8
H 1.1 -1.0 2.6
H -1.0 0.2 -0.6
H -3.1 -0.7 0.3
H -2.2 -1.3 1.8
H -1.9 -1.9 0.2
H -0.7 2.1 1.0
H -2.4 1.7 0.8
H -1.6 1.2 2.3

Saddle point (Å), 54 kcal/mol above the start
C 1.6 1.1 -1.6
C 1.7 -0.3 -1.0
N 0.8 -1.2 -1.8
C 1.4 -0.5 0.4
C 0.1 -0.5 1.0
O 0.1 -1.1 2.1
C -1.2 0.1 0.5
C -2.3 -0.8 0.7
C -1.4 1.4 1.3
H 2.3 1.7 -1.0
H 1.9 1.1 -2.6
H 0.6 1.5 -1.4
H 2.8 -0.7 -1.2
H 0.9 -2.1 -1.5
H 1.0 -1.1 -2.8
H 2.1 0.1 1.1
H 1.3 -1.4 1.6
H -1.0 0.4 -0.5
H -3.3 -0.3 0.3
H -2.5 -1.1 1.7
H -2.2 -1.7 0.1
H -0.6 2.1 1.1
H -2.3 1.9 1.0
H -1.5 1.2 2.4

Product (Å), -11 kcal/mol from the start
C 1.4 1.0 -1.6
C 1.7 -0.4 -0.9
N 0.9 -1.4 -1.6
C 1.4 -0.4 0.6
C -0.1 -0.8 0.9
O -0.3 -1.9 1.4
C -1.2 0.1 0.5
C -2.5 -0.5 0.9
C -1.0 1.5 1.2
H 2.0 1.8 -1.1
H 1.7 0.9 -2.6
H 0.3 1.2 -1.5
H 2.8 -0.5 -1.0
H 1.1 -2.3 -1.2
H 1.2 -1.5 -2.6
H 1.6 0.5 1.0
H 2.0 -1.2 1.0
H -1.2 0.2 -0.6
H -3.3 0.2 0.6
H -2.6 -0.6 2.0
H -2.7 -1.5 0.5
H -0.1 2.0 0.8
H -1.8 2.1 0.9
H -1.0 1.4 2.3

Bond lengths, start to saddle to product (Å; atoms in order): O6-H17 0.96, 1.27, 2.40; C4-H17 2.39, 1.49, 1.09